Computed reactions, easiest found (gas phase, electronic energies; reactants and products apart; machine-learned potential, ±0.5 kcal/mol)

reaction, barrier, reaction energy (kcal/mol)
CC(=N)CC(=N)S>>C=C(C)N.N=C=S  25.8  10.2
CC(=N)CC(=N)S>>CC(=N)CC(N)=S  29.7  -11.7
CC(=N)CC(=N)S>>C=C(C)N.N#CS  38.0  18.6
CC(=N)CC(=N)S>>CC1CC(=N)SN1  78.7  0.2
F[C@H]1N[C@H]2O[C@H]2O1>>N=CC=O.O=CF  19.3  -0.9
F[C@H]1N[C@H]2O[C@H]2O1>>C1=N[C@H]2O[C@H]2O1.F  43.3  10.3
F[C@H]1N[C@H]2O[C@H]2O1>>O[C@@H]1C=N[C@H](F)O1  57.8  -16.4
F[C@H]1N[C@H]2O[C@H]2O1>>FC1N=COCO1  89.0  -12.1
COCOC[SiH3].N>>COCOC[SiH2]N.[H][H]  44.0  -4.9
COCOC[SiH3].N>>COCOC.N[SiH3]  56.7  -14.1